Calculated start, saddle point and product (gas phase, electronic energies; from a machine-learned potential, ±0.7 kcal/mol)

CC1CCC(=O)SC1 → CC1CC=C(O)SC1 ([1,3] hydrogen shift)

Reactant (Å):
C 1.8 -0.0 -1.3
C 0.6 -0.4 -0.3
C 0.1 0.9 0.4
C -0.8 0.6 1.6
C -2.0 -0.3 1.3
O -3.0 -0.3 2.0
S -2.0 -1.4 -0.1
C -0.5 -1.0 -1.1
H 2.6 0.4 -0.7
H 2.1 -0.9 -1.8
H 1.5 0.7 -2.0
H 1.0 -1.1 0.4
H -0.3 1.5 -0.3
H 1.0 1.4 0.8
H -0.2 -0.0 2.3
H -1.2 1.5 2.1
H -0.8 -0.3 -1.9
H -0.2 -1.9 -1.6

Transition state (Å), 67.8 kcal/mol above it:
C 1.8 -0.2 -1.3
C 0.6 -0.5 -0.3
C 0.4 0.8 0.5
C -0.8 0.8 1.3
C -1.8 -0.3 1.3
O -2.5 -0.3 2.3
S -1.9 -1.5 0.1
C -0.6 -0.8 -1.1
H 2.7 0.1 -0.8
H 2.0 -1.2 -1.9
H 1.5 0.5 -2.0
H 0.9 -1.3 0.3
H 0.4 1.7 -0.2
H 1.3 0.9 1.2
H -1.5 0.5 2.6
H -1.4 1.7 1.3
H -1.0 0.0 -1.6
H -0.4 -1.6 -1.8

Product (Å), at 15.3 kcal/mol:
C 1.8 -0.2 -1.5
C 0.7 -0.5 -0.4
C 0.5 0.8 0.4
C -0.7 0.8 1.3
C -1.7 -0.2 1.3
O -2.7 -0.2 2.2
S -1.8 -1.5 0.2
C -0.6 -0.9 -1.0
H 2.7 0.1 -1.0
H 2.0 -1.1 -2.0
H 1.4 0.5 -2.2
H 1.0 -1.2 0.3
H 0.4 1.7 -0.3
H 1.4 1.0 1.0
H -2.5 0.4 2.9
H -0.8 1.6 2.0
H -1.0 -0.1 -1.6
H -0.4 -1.8 -1.7

Bond lengths, start to saddle to product (Å; atoms in order): C4–H15 1.09, 1.50, 2.43; O6–H15 2.78, 1.29, 0.96


O=C1C2=C1SC(=S)CN2 → O=C1C2=NCC([S-])[S+]=C12 (hydrogen shift)

Reactant (Å):
O 3.4 -1.2 0.5
C 2.2 -1.0 0.5
C 1.1 -0.0 0.5
C 0.8 -1.3 0.3
S -0.5 -1.9 -0.6
C -1.4 -0.4 -0.8
S -2.7 -0.4 -1.7
C -1.0 0.8 0.1
N 0.4 1.1 0.2
H -1.5 0.7 1.1
H -1.5 1.7 -0.4
H 0.7 2.0 0.5

Transition state (Å), 74.1 kcal/mol above it:
O 3.4 -0.9 0.7
C 2.2 -0.7 0.6
C 1.1 0.1 0.7
C 0.9 -1.2 0.5
S -0.4 -1.7 -0.6
C -1.1 -0.1 -0.8
S -2.1 0.1 -2.1
C -1.1 0.8 0.4
N 0.3 1.2 0.3
H -1.3 0.2 1.4
H -1.8 1.6 0.3
H -0.1 0.5 -1.1

Product (Å), at 54.9 kcal/mol:
O 3.3 -1.1 1.4
C 2.3 -0.8 0.9
C 1.2 0.2 0.7
C 1.0 -1.1 0.2
S -0.3 -1.7 -0.7
C -1.0 -0.1 -1.0
S -2.6 -0.3 -1.6
C -0.9 0.9 0.2
N 0.4 1.2 0.8
H -1.6 0.5 1.0
H -1.4 1.8 -0.1
H -0.4 0.4 -1.8

Changing bonds at start, saddle and product (Å; atoms numbered as listed): N9–H12 1.00, 1.58, 2.86; C6–H12 3.42, 1.28, 1.09


CC(C)(C)/[O+]=C/CC#N → CC(C)(C)O/C=C\C#[NH+]

Reactant (Å):
C 0.3 0.7 1.3
O 0.6 0.2 0.2
C 1.4 1.2 2.2
C 2.7 1.1 1.6
N 3.8 1.0 1.0
H -0.7 0.7 1.7
H 1.4 0.6 3.1
H 1.2 2.2 2.4
C 0.2 -0.5 -2.0
C -0.6 -0.4 -0.7
C -0.9 -1.7 -0.1
C -1.7 0.6 -0.8
H 1.1 -1.2 -1.9
H 0.5 0.4 -2.4
H -0.5 -1.0 -2.8
H -0.0 -2.4 -0.0
H -1.6 -2.2 -0.7
H -1.4 -1.6 0.9
H -2.2 0.7 0.2
H -2.4 0.3 -1.5
H -1.3 1.6 -1.1

Transition state (Å), 62.8 kcal/mol above it:
C 0.3 1.0 1.2
O 0.5 0.2 0.2
C 1.4 1.5 1.9
C 2.7 1.1 1.6
N 3.8 0.8 1.4
H -0.7 1.2 1.4
H 2.5 0.2 2.3
H 1.2 2.1 2.8
C 0.1 -0.6 -2.0
C -0.6 -0.4 -0.7
C -0.9 -1.7 0.0
C -1.7 0.6 -0.7
H 1.0 -1.2 -1.9
H 0.4 0.3 -2.5
H -0.6 -1.1 -2.7
H -0.1 -2.3 0.1
H -1.7 -2.2 -0.5
H -1.3 -1.5 1.0
H -2.3 0.7 0.2
H -2.4 0.2 -1.5
H -1.4 1.6 -1.1

Product (Å), at -7.7 kcal/mol:
C 0.3 1.1 1.1
O 0.4 0.1 0.2
C 1.3 1.5 1.9
C 2.5 0.8 1.9
N 3.5 0.3 1.9
H -0.6 1.6 1.1
H 4.3 -0.3 2.0
H 1.2 2.3 2.6
C 0.0 -0.6 -2.0
C -0.7 -0.4 -0.6
C -1.1 -1.7 -0.0
C -1.8 0.6 -0.7
H 0.9 -1.2 -1.8
H 0.3 0.4 -2.4
H -0.7 -1.1 -2.7
H -0.3 -2.4 0.1
H -1.9 -2.1 -0.6
H -1.5 -1.5 1.0
H -2.3 0.8 0.2
H -2.5 0.3 -1.5
H -1.4 1.6 -1.1

Changing bonds at start, saddle and product (Å; atoms numbered as listed): C3–H7 1.10, 1.72, 3.52; N5–H7 3.18, 1.76, 1.00